Easiest reactions found, calculated (electronic energies, gas phase; reactants and products apart; ±3 kJ/mol)

reaction, barrier, reaction energy (kJ/mol)
C#CC(C)C.c1c[nH]cn1>>CC(C)C1=C[C@H]2C=N[C@@H]1N2  130  -29
C#CC(C)C.c1c[nH]cn1>>CC(C)=C=CC1CNC=N1  182  -23
C#CC(C)C.c1c[nH]cn1>>C=C(C(C)C)C1C=NC=N1  203  -80
C#CC(C)C.c1c[nH]cn1>>CC(C)=C=CN1C=CNC1  211  55
C#CC(C)C.c1c[nH]cn1>>CC(C)/C=C/C1C=NC=N1  215  -81
C#CC(C)C.c1c[nH]cn1>>C=C(C(C)C)n1ccnc1  216  -144
C#CC(=O)O.c1c[nH]cn1>>C#C.O=C=O.c1c[nH]cn1  116  -37
C#CC(=O)O.c1c[nH]cn1>>OC1=C=C[C@H]2NC=N[C@H]2O1  157  107
C#CC(=O)O.c1c[nH]cn1>>OC(O)=C=Cc1ncc[nH]1  202  -31
C#CC(=O)O.c1c[nH]cn1>>C=C(C(=O)O)C1C=NC=N1  208  -120